Easiest calculated reactions found for CS(=O)C1=CC(=O)NC1=O, by partner (gas phase, electronic energies; relative to separate molecules; ±0.9 kcal/mol)

ozone: CS(=O)C12OOOC1C(=O)NC2=O, barrier 5.7 kcal/mol, ΔE -49.2 kcal/mol
cyclopentadiene: CS(=O)C12C(=O)NC(=O)C1C1C=CC2C1, barrier 5.8 kcal/mol, ΔE -35.1 kcal/mol
dimethylborane: CB(C)C1C(=O)NC(=O)C1S(C)=O, barrier 6.7 kcal/mol, ΔE -39.8 kcal/mol
phosphaethene: C[S+]1OPCC2C(=O)NC([O-])=C21, barrier 20.6 kcal/mol, ΔE -35.0 kcal/mol
vinyl alcohol: CS(=O)C1C(=O)NC(=O)C1CC=O, barrier 20.8 kcal/mol, ΔE -36.7 kcal/mol
dimethylamine: CN(C)C1(O)NC(=O)C=C1S(C)=O, barrier 29.1 kcal/mol, ΔE -5.3 kcal/mol
formic acid: C[S+]1OC(O)OC2C(=O)NC([O-])=C21, barrier 31.8 kcal/mol, ΔE +15.9 kcal/mol
furan: C[S+]1OC2OC=CC2C2C(=O)NC([O-])=C21, barrier 32.4 kcal/mol, ΔE +3.1 kcal/mol
hydrogen bromide: CS(=O)C1(Br)CC(=O)NC1=O, barrier 35.4 kcal/mol, ΔE -18.3 kcal/mol
methanol: COC1C(=O)NC(=O)C1S(C)=O, barrier 37.9 kcal/mol, ΔE -16.8 kcal/mol